Computed reactant, transition state and product (gas phase, no zero-point energy; ±0.5 kcal/mol)

COCCC(O)c1ccccc1 → COCCC=O.c1ccccc1

Start (Å)
C 0.26 1.42 0.79
C 0.40 1.83 -0.67
O 1.15 2.26 1.51
C 0.56 -0.05 1.01
C 1.88 -0.50 1.03
C 2.15 -1.85 1.19
C 1.11 -2.77 1.32
C -0.20 -2.32 1.30
C -0.48 -0.97 1.14
C -0.45 1.01 -1.60
O -1.81 1.13 -1.21
C -2.65 0.34 -2.02
H -0.77 1.61 1.10
H 0.14 2.88 -0.75
H 1.45 1.71 -0.95
H 1.07 2.04 2.44
H 2.69 0.21 0.94
H 3.18 -2.20 1.21
H 1.33 -3.82 1.45
H -1.02 -3.03 1.41
H -1.50 -0.61 1.12
H -0.16 -0.05 -1.57
H -0.33 1.36 -2.64
H -2.60 0.65 -3.07
H -2.37 -0.72 -1.95
H -3.66 0.47 -1.66

Saddle point (Å), 88.3 kcal/mol above the start
C 0.05 1.72 0.80
C 0.40 1.83 -0.67
O 0.70 2.51 1.64
C 0.58 -0.01 1.34
C 1.88 -0.45 1.05
C 2.18 -1.80 1.07
C 1.17 -2.72 1.36
C -0.13 -2.30 1.64
C -0.42 -0.94 1.63
C -0.38 0.91 -1.58
O -1.76 1.19 -1.43
C -2.55 0.44 -2.32
H -1.02 1.54 0.97
H 0.16 2.87 -0.91
H 1.47 1.70 -0.80
H 0.69 1.15 1.93
H 2.64 0.29 0.84
H 3.18 -2.15 0.86
H 1.40 -3.78 1.37
H -0.89 -3.03 1.86
H -1.43 -0.60 1.84
H -0.18 -0.15 -1.34
H -0.08 1.07 -2.62
H -2.29 0.67 -3.36
H -2.42 -0.64 -2.15
H -3.58 0.71 -2.14

Product (Å), 12.5 kcal/mol from the start
C -0.09 2.61 0.46
C 0.36 2.25 -0.92
O 0.65 3.02 1.33
C 0.68 -0.26 2.12
C 1.85 -0.56 1.43
C 1.90 -1.68 0.61
C 0.78 -2.51 0.48
C -0.38 -2.20 1.17
C -0.44 -1.08 1.99
C -0.19 0.91 -1.38
O -1.59 1.03 -1.50
C -2.17 -0.20 -1.87
H -1.17 2.48 0.66
H -0.00 3.02 -1.60
H 1.45 2.25 -0.94
H 0.64 0.62 2.75
H 2.71 0.08 1.52
H 2.81 -1.92 0.07
H 0.83 -3.38 -0.15
H -1.25 -2.84 1.07
H -1.34 -0.84 2.52
H 0.07 0.12 -0.67
H 0.25 0.64 -2.35
H -1.78 -0.54 -2.83
H -1.98 -0.97 -1.11
H -3.24 -0.03 -1.96

Changing bonds at start, saddle and product (Å; atoms numbered as listed): C1–C4 1.51, 1.89, 3.40; O3–H16 0.96, 1.39, 2.79; C4–H16 2.59, 1.31, 1.08